Isomers by computed energy, kcal/mol (electronic energies, gas phase; best shapes found; ±0.5 kcal/mol)

| isomer | energy |
|---|---|
| CC1=CC=C(C)OC1 | 0 |
| C=C(C)/C=C(/C)C=O | 6 |
| C=C1CC=C(C)CO1 | 8 |
| CC1=CO[C@@]2(C)C[C@@H]12 | 13 |